Lowest calculated barriers found (gas phase, electronic energies; products apart; closed-shell steps only; from a machine-learned potential, ±0.3 kcal/mol)

From C=CC(=O)C(=O)CO

| product | reaction energy (kcal/mol) | barrier (kcal/mol) |
|---|---|---|
| C=CC(O)=C=O.C=O | 42.0 | 55.3 |
| O=C1CCOCC1=O | -3.3 | 60.4 |
| CC1OCC(=O)C1=O | -3.0 | 66.9 |
| C=CC(=O)/C(O)=C\O | 0.5 | 70.8 |
| C=CC=O.C=O.[C-]#[O+] | 25.0 | 71.1 |